Computed reactions, easiest found (electronic energies, gas phase; reactants and products apart; closed-shell steps only)

reaction, barrier, reaction energy (kJ/mol)
N#CCC=C=CCC=O -> N#CC/C=C\C=C\C=O | 279 ± 3 | -73 ± 3
N#CCC=C=CCC=O -> N#CC/C=C1\C=CCO1 | 280 ± 3 | -81 ± 3
N#CCC=C=CCC=O -> N#CCCc1ccco1 | 325 ± 3 | -147 ± 3
C=C(NC)SC.N=CCC1C=C1 -> C/N=C(/C[C@@H]1C[C@@H]1CC=N)SC | 81 ± 4 | -236 ± 4
C=C[C@@H](C)[C@](O)(Cl)SC -> C=CC(C)C(=O)SC.Cl | 78 ± 3 | -12 ± 3
C=C[C@@H](C)[C@](O)(Cl)SC -> C=CC(C)C(=O)Cl.CS | 183 ± 3 | +22 ± 3
C=C[C@@H](C)[C@](O)(Cl)SC -> C/C=C\C.CSC(=O)Cl | 183 ± 3 | +5 ± 3
CC(C)CC=C=CC(C)(C)C -> C=C/C=C\C(C)(C)C.C=CC | 235 ± 2 | +66 ± 2
CC(C)CC=C=CC(C)(C)C -> C.CC(C)=C=C=CCC(C)C | 501 ± 2 | +108 ± 2
C/N=C(/Cl)[BH2-][C@@H](C#[NH+])[C@H]1CO1 -> C/[NH+]=C(/Cl)[BH2-][C@@H](C#N)[C@H]1CO1 | 26 ± 3 | -152 ± 3
C/N=C(/Cl)[BH2-][C@@H](C#[NH+])[C@H]1CO1 -> C/N=C(/Cl)BC(=N)CC1CO1 | 78 ± 3 | -80 ± 3
C/N=C(/Cl)[BH2-][C@@H](C#[NH+])[C@H]1CO1 -> C=[N+]=C([BH2-]Cl)C(=N)CC1CO1 | 204 ± 3 | -109 ± 3
C/N=C(/Cl)[BH2-][C@@H](C#[NH+])[C@H]1CO1 -> C/N=C(/Cl)[BH2-]C(C#[NH+])C(C)=O | 254 ± 9 | -130 ± 3
CC1(Cl)C=COCCO1 -> C=C1C=COCCO1.Cl | 110 ± 3 | +74 ± 3
CC1(Cl)C=COCCO1 -> C=COC(C)(Cl)CC=O | 233 ± 3 | +7 ± 3
CC1(Cl)C=COCCO1 -> ClCC1C=COCCO1 | 281 ± 3 | +30 ± 3
CC1(Cl)C=COCCO1 -> C[C@@]1(Cl)OCC[C@H]1C=O | 306 ± 3 | -74 ± 3
CC1(Cl)C=COCCO1 -> C=CO/C=C\C(C)(O)Cl | 318 ± 3 | +35 ± 3
CC1(Cl)C=COCCO1 -> C=COC(C)(Cl)/C=C\O | 341 ± 3 | +28 ± 3
CC1=COCCC1O -> C/C(C=O)=C\O.C=C | 218 ± 1 | +97 ± 1
CC1=COCCC1O -> C[C@@]12COCC[C@@H]1O2 | 317 ± 1 | +55 ± 1
CC1=COCCC1O -> C=CC(O)/C(C)=C\O | 342 ± 1 | +55 ± 1
CC1=COCCC1O -> CCO/C=C(/C)C=O | 385 ± 1 | +34 ± 1
C=CCB(C)C(C)(O)[SiH3] -> C=CCB(C)C(C)[SiH2]O | 194 ± 3 | -201 ± 3
C=CCB(C)C(C)(O)[SiH3] -> CB1C[C@@H](C)O[C@]1(C)[SiH3] | 211 ± 3 | -60 ± 3
C=CCB(C)C(C)(O)[SiH3] -> C=CCB(C)C1(C)O[SiH2]1.[H][H] | 247 ± 3 | +69 ± 3
C=CCB(C)C(C)(O)[SiH3] -> CB1C[C@@H](C)[SiH2][C@@]1(C)O | 254 ± 3 | -68 ± 3
C=CCB(C)C(C)(O)[SiH3] -> CB1CCCOC1(C)[SiH3] | 312 ± 3 | -47 ± 3